Loss of hydrogen: 12 computed examples (electronic energies, gas phase; products apart; closed-shell steps only; ±0.5 kcal/mol)

(reaction energy, barrier; kcal/mol)
C[Si](C)(C)C1CCN=N1 → C[Si](C)(C)C1=NN=CC1.[H][H]: +26, 61
[SiH3]C1CCN=N1 → [H][H].[SiH3]C1=NN=CC1: +26, 62
COCC1CCN=N1 → COCC1=NN=CC1.[H][H]: +27, 64
FC1CCN=N1 → FC1=NN=CC1.[H][H]: +27, 64
BOCC(C)(C)N → CC(C)(N)C1BO1.[H][H]: +42, 64
CC1=C(N)SCO1 → C=C1OCSC1=N.[H][H]: +28, 65
BrC1CCN=N1 → BrC1=NN=CC1.[H][H]: +29, 66
C/N=C1/CC1Cl → C=NC1=C(Cl)C1.[H][H]: +51, 83
C=NC(O)C(C)(C)C → C=NC(=O)C(C)(C)C.[H][H]: +19, 85
CSC(S)SCCN → CSC(=S)SCCN.[H][H]: +19, 86
CCCNPS → CC/C=N/PS.[H][H]: +33, 99
CN[Si](C)(C)S → C=N[Si](C)(C)S.[H][H]: +35, 107